Addition: 4 computed examples (gas phase, electronic energies; relative to the pair in contact; machine-learned potential, ±0.4 kcal/mol)

(barrier, reaction energy; kcal/mol)
C=CCC=O.[SH-]>>C=CCC(O)[S-]  23.1  -7.5
CO.[C-]#CC1=CC1>>CO/C=[C-]\C1=CC1  24.3  -0.8
C=CCC=O.[SH-]>>O=CCCC[S-]  40.2  -12.6
C=CCC=O.[SH-]>>C=C[CH-]C(O)S  48.2  +25.3